Computed reactions and their energies (electronic energies, gas phase; products apart; closed-shell steps only; machine-learned potential, ±2 kJ/mol)

product, reaction energy (kJ/mol)

C[C@H](Cl)C[C@@H](C)S
C/C=C/C(C)S.Cl	79  (loss of hydrogen chloride)
CC(C)Cl.CC=S	91
C.CC(Cl)CC=S	87  (loss of methane)